Reactions found by calculation (gas phase, no zero-point energy; reactants and products apart; machine-learned potential)

N=C1C[NH:4]C1=[CH2:3].O=CO[C:1](F)=[O:2] → N=C1C[N:4]=C1[CH2:3][C:1](F)(OC=O)[OH:2] (addition): broken N4–H5; formed C1–C3, O2–H5; activation energy 10.9 ± 0.8 kcal/mol, ΔE = -19.3 ± 0.8 kcal/mol

C=C1C(=N)C[NH:3]1.O=CO[C:1](F)=[O:2] → C=C1C(=N)C[N:3]1[C:1](F)(OC=O)[OH:2] (addition): broken N3–H4; formed C1–N3, O2–H4; activation energy 28.2 ± 0.8 kcal/mol, ΔE = -16.1 ± 0.8 kcal/mol

C=C1NCC1=[NH:3].O=CO[C:1](F)=[O:2] → C=C1NC/C1=[N:3]\[C:1](F)(OC=O)[OH:2] (addition): broken N3–H4; formed C1–N3, O2–H4; activation energy 28.4 ± 0.8 kcal/mol, ΔE = -13.1 ± 0.8 kcal/mol

C=C1NCC1=[NH:3].O=C(F)O[CH:2]=[O:1] → C=C1NC/C1=[N:3]\[CH:2](OC(=O)F)[OH:1] (addition): broken N3–H4; formed O1–H4, C2–N3; activation energy 29.2 ± 0.8 kcal/mol, ΔE = -16.4 ± 0.8 kcal/mol

C1NC(=[CH2:3])C1=[NH:4].O=CO[C:1](F)=[O:2] → O=CO[C:1]1(F)[O:2][CH2:3]C2=C(CN2)[NH:4]1 ([4+2] cycloaddition): formed C1–N4, O2–C3; activation energy 35.2 ± 0.8 kcal/mol, ΔE = -1.8 ± 0.8 kcal/mol


C=N[C@:1](OCS)([Br:2])[CH2:3][C@@H](C)Cl → C=N/[C:1](OCS)=[CH:3]/C(C)Cl.[BrH:2] (loss of hydrogen bromide): broken C1–Br2, C3–H4; formed Br2–H4; activation energy 24.9 ± 0.8 kcal/mol, ΔE = 20.2 ± 0.8 kcal/mol

C[C@@H](Cl)C[C@](Br)(OC[SH:3])[N:2]=[CH2:1] → C[C@@H](Cl)C[C@]1(Br)OC[S:3][CH2:1][NH:2]1 (rearrangement): broken S3–H4; formed C1–S3, N2–H4; activation energy 36.1 ± 0.8 kcal/mol, ΔE = -20.1 ± 0.8 kcal/mol

C[C@@H](Cl)C[C@@:2](Br)(N=[CH2:1])[O:3][CH2:4]S → CC(Cl)C/[C:2](Br)=N/[CH3:1].S[CH:4]=[O:3] (fragmentation): broken C2–O3, C4–H5; formed C1–H5; activation energy 44.2 ± 0.8 kcal/mol, ΔE = -6.3 ± 0.8 kcal/mol

C[C@@H:4](Cl)[CH2:3][C@@:2](Br)(N=[CH2:1])OCS → C[C:4](Cl)=[CH2:3].SCO/[C:2](Br)=N\[CH3:1] (fragmentation): broken C2–C3, C4–H5; formed C1–H5; activation energy 58.1 ± 0.8 kcal/mol, ΔE = 20.7 ± 0.8 kcal/mol

C=N[C@@:1](Br)(OCS)[CH2:2][C@@H:3](C)[Cl:4] → C=N[C@@:1](Br)(OCS)[C@@H:3](C)[CH2:2][Cl:4] (rearrangement): broken C1–C2, C3–Cl4; formed C1–C3, C2–Cl4; activation energy 79.1 ± 0.8 kcal/mol, ΔE = -0.2 ± 0.8 kcal/mol


O[N:1]1/C(=[CH:3]\S)[CH2:2]1 → O/[N:1]=C1/[CH2:2][CH:3]1S ([1,3] shift of a group): broken N1–C2; formed C2–C3; activation energy 24.7 ± 2.0 kcal/mol, ΔE = -11.8 ± 0.4 kcal/mol

C(=C1\C[N:2]1[OH:1])/[SH:3] → C(C1=[N:2]C1)=[S:3].[OH2:1] (loss of water): broken O1–N2, S3–H4; formed O1–H4; activation energy 26.5 ± 0.4 kcal/mol, ΔE = -23.3 ± 0.5 kcal/mol

O[N:1]1/C(=C\S)[CH2:2]1 → O[N-:1]C(C=[SH+])=[CH2:2] (ring opening): broken N1–C2; activation energy 26.6 ± 2.0 kcal/mol, ΔE = 15.9 ± 2.0 kcal/mol

S/[CH:3]=C1/C[N:2]1[OH:1] → S[CH:3](C1=[N:2]C1)[OH:1] ([1,3] shift of a group): broken O1–N2; formed O1–C3; activation energy 41.7 ± 2.0 kcal/mol, ΔE = -34.7 ± 0.4 kcal/mol

S/C=C1\[N:2]([OH:1])[CH2:3]1 → S/C=C1[N:2]=[CH:3]\1.[OH2:1] (loss of water): broken O1–N2, C3–H4; formed O1–H4; activation energy 46.4 ± 2.0 kcal/mol, ΔE = -11.9 ± 0.4 kcal/mol